Computed reactions and their energies (electronic energies, gas phase; products apart; closed-shell steps only; machine-learned potential, ±0.6 kcal/mol)

product, reaction energy (kcal/mol)

**C/N=C(\Br)C(Cl)CBr**
C/N=C(Br)/C=C/Br.Cl	17  (loss of hydrogen chloride)
Br.C=C(Cl)/C(Br)=N/C	21  (loss of hydrogen bromide)
CN/C(Br)=C(/Cl)CBr	10  ([1,3] hydrogen shift)
C=N/C(Br)=C\CBr.Cl	20  (loss of hydrogen chloride)
C=N/C(Br)=C/CBr.Cl	25  (loss of hydrogen chloride)
C/N=C(\Br)CC(Cl)Br	1

**CO/C(CC#N)=C1\CS1**
C=C1SC1(CC#N)OC	-2  ([1,3] shift of a group)

**C=C(Cl)C(C)P/C=N\C**
C/N=C\P1[C@@H](C)[C@]1(C)Cl	-3
C#CC(C)P/C=N\C.Cl	31  (loss of hydrogen chloride)

**C[C@@]12C=N[C@@H]1[C@@H]2O**
CC1=CNC1C=O	-22
CC1=CN=CC1O	-42  (ring opening)
CC1(C=O)C=NC1	-28

**CC1CCC(=N)P(C)C1=O**
CC1=C([O-])P(C)C(=[NH2+])CC1	34  ([1,5] hydrogen shift)
C=CC(=N)P(C)/C(O)=C\C	30
C/P=C(\O)C(C)CCC#N	11
C/C=C/CC(=N)P(C)C=O	28
CPC(=O)C(C)CCC#N	6
CCC(C)C(=O)P(C)C#N	2

**CC/C(=C(/C)Cl)C(C)S**
C=C(Cl)/C(=C/C)CC.S	19  (loss of hydrogen sulfide)
CC[C@@]1([C@@H](C)Cl)S[C@H]1C	-6
C=C(Cl)[C@@H](CC)[C@@H](C)S	1
C=C=C(CC)C(C)S.Cl	29  (loss of hydrogen chloride)